Loss of methane: 15 computed examples (gas phase, electronic energies; products apart; closed-shell steps only)

barrier, reaction energy in kcal/mol
CC(N)/C=C(\N)CC(C)C → C.CC(C)CC(=N)/C=C/N: 58.5 ± 0.7, +11.7 ± 0.7
CC/N=C(/CC)OC → C.C/C=N\C(=O)CC: 68.1 ± 0.6, -4.4 ± 0.6
C[BH2-][S+](C)C(=O)CC(C)C → C.CBSC(=O)CC(C)C: 72.2 ± 0.8, -18.6 ± 0.7
CC1N=NCC1=O → C.O=C1C=NN=C1: 80.5 ± 0.5, +23.4 ± 0.5
CCC(SO)=C(C)C → C.C=C(C)C(=C)SO: 84.4 ± 0.6, +21.2 ± 0.6
C=NC(C)(O)C(=C)CO → C.C=NC(=O)C(=C)CO: 86.8 ± 0.7, +4.4 ± 0.6
CC(C)(O)C(C)(C)S → C.CC(=O)C(C)(C)S: 86.9 ± 0.6, +7.6 ± 0.6
CPC(C)(Cl)CCl → C.C/P=C(/Cl)CCl: 87.2 ± 2.1, +22.9 ± 0.5
C[C@H](O)[C@H](C)CPCO → C.CC(C=O)CPCO: 89.3 ± 0.6, +13.2 ± 0.6
C[C@H](O)[C@@H](C)N(C)N → C.CC(C=O)N(C)N: 94.3 ± 0.6, +12.9 ± 0.6
C/C=C(\C)P(C)CCl → C.C=C/C(C)=P/CCl: 94.5 ± 0.6, +24.8 ± 0.6
C[SiH]1CCCC1 → C.C1=[SiH]CCC1: 96.9 ± 0.4, +53.0 ± 0.4
CC(C)(O)C(=O)CF → C.CC(=O)C(=O)CF: 97.4 ± 0.6, +13.5 ± 0.6
CCN(CC)NCOC → C.CCN(CC)NC=O: 102.4 ± 0.7, -17.4 ± 0.6
CCCC(C)(C)SCC → C.CC/C=C(\C)SCC: 117.0 ± 0.6, +18.9 ± 0.6